Computed reactions, easiest found (gas phase, no zero-point energy; relative to the pair in contact; products in contact; closed-shell steps only)

Reactant: CC#[N+]S(C)=O.O
Product: C/C(O)=N/[S+](C)O
Reaction energy: -23.3 ± 0.5 kcal/mol
Barrier: 8.7 ± 0.5 kcal/mol

Reactant: C=[N+]([O-])[O-].COC(=O)OCc1ccc(F)cc1
Product: C=O.C=[N+]([O-])[O-].O=COCc1ccc(F)cc1
Reaction energy: 19.0 ± 1.2 kcal/mol
Barrier: 91.2 ± 2.4 kcal/mol